Loss of ethanol, calculated (gas phase, electronic energies; products apart; closed-shell steps only)

(reaction energy, barrier; kJ/mol)
- CCOC(Br)/N=C(\C)F → C=C(F)/N=C\Br.CCO: 122 ± 3, 240 ± 3
- CNC(C)(CCO)N=N → C/N=C(\C)N=N.CCO: 76 ± 3, 436 ± 3
- CCOC(P)=C=S → CCO.P=C=C=S: 65 ± 2, 223 ± 2
- CCOC1(C)C=CC1 → C=C1C=CC1.CCO: 79 ± 1, 293 ± 1
- NC(=S)CCO → CCO.N=C=S: 77 ± 2, 387 ± 2
- CCOC(Br)/N=C(\C)F → C=C(F)/N=C/Br.CCO: 115 ± 3, 251 ± 3